Isomers by computed energy, kcal/mol (gas phase, no zero-point energy; best shapes found; from a machine-learned potential, ±0.5 kcal/mol)

FC1NCC=C1Cl  0.0
FC1=CCNC1Cl  3.4
C=CC(F)(Cl)C=N  14.0
F/C=C/C/N=C\Cl  16.1